Isomers by computed energy, kcal/mol (gas phase, no zero-point energy; best shapes found; from a machine-learned potential)

N#CC(=O)N(N)N  0.0
N=C1NN(N)C1=O  14.9 ± 0.5
N=NNC(N)=C=O  21.5 ± 0.5
N=C1NN2NC12O  37.6 ± 0.5

---

C=CC(F)(CS)OC  0.0
COCCC1(F)CS1  6.0 ± 0.6
COC/C=C(\F)CS  8.9 ± 0.6

---

C=NSC(C)CC#N  0.0
C=NSC(C)(C)C#N  2.2 ± 0.6
C=NCC(=N)C(C)=S  9.9 ± 0.6
C=NSC(=C)C(=C)N  20.3 ± 0.6
C=NSC1(C)CC1=N  38.8 ± 0.6
CC(=C=N)CCN=S  41.6 ± 2.1

---

C=NOC(=O)OCSC  0.0
C=NOC1(O)CSCO1  3.5 ± 0.6
C=NOC(=O)CSCO  3.9 ± 0.6

---

C[SiH]1CCCO1  0.0
C1COC[SiH2]C1  45.4 ± 0.4
C=CC[SiH2]CO  55.0 ± 0.4
C1C[OH+]C[SiH-]C1  115.3 ± 0.4

---

CCC(N)C#C/C(N)=N/C  0.0
CCC(N)C1=CC(=N)N1C  0.6 ± 0.7
CCC1N/C1=C/C(N)=N/C  2.4 ± 0.7

---

C=NC(C)([SiH3])NC(C)=O  0.0
C=C([SiH3])NCOC(C)=N  15.0 ± 0.7
CC(=N)OC/N=C(\C)[SiH3]  18.3 ± 0.7
C=C1NC(C)([SiH3])NCO1  20.6 ± 0.6
C=C([SiH3])NC(=C)OCN  31.4 ± 0.6

---

CCC1CSCN1CO  0.0
CCC1COCN1CS  12.7 ± 0.6
C=C(CC)N(CO)CS  13.1 ± 0.6
CC/C(C)=[N+](/CO)C[S-]  24.0 ± 0.6
C=C(CC)[NH+](CO)C[S-]  35.8 ± 0.6

---

CC(O)(C=O)[SiH2]/C(O)=C/S  0.0
CC(=O)[SiH2]C(O)(C=S)CO  7.9 ± 0.7
C[C@]1(O)[SiH2][C@@](O)(C=S)[C@@H]1O  16.0 ± 0.7

---

C/N=C\C=C=CN  0.0
C=NCC=C=CN  4.2 ± 0.5
CN1CC1C=C=N  7.4 ± 0.5
CNCC=C=C=N  11.5 ± 0.5
CN1CC1C#CN  19.4 ± 0.5